Lowest calculated barriers found (gas phase, no zero-point energy; reactants and products apart; closed-shell steps only; machine-learned potential)

From CCCC(CF)C(N)(N)C=S
→ C=S.CCCC(CF)=C(N)N: barrier 229 ± 3 kJ/mol, ΔE = +78 ± 3 kJ/mol
→ C=C(CCC)C(N)(N)C=S.F: barrier 247 ± 3 kJ/mol, ΔE = +44 ± 3 kJ/mol
→ CCC[C@@H](CF)[C@@](N)([NH3+])[C-]=S: barrier 250 ± 3 kJ/mol, ΔE = +220 ± 3 kJ/mol
→ C=S.CCCC(CF)C(=N)N: barrier 271 ± 9 kJ/mol, ΔE = +44 ± 3 kJ/mol
From CCO/C(Cl)=C(/C)O
→ C=C.CC(O)C(=O)Cl: barrier 166 ± 2 kJ/mol, ΔE = +15 ± 2 kJ/mol
→ C/C(O)=C(/O)Cl.C=C: barrier 299 ± 2 kJ/mol, ΔE = +80 ± 2 kJ/mol
→ C=C=C(Cl)OCC.O: barrier 366 ± 2 kJ/mol, ΔE = +144 ± 2 kJ/mol
→ C.CCOC(Cl)=C=O: barrier 414 ± 2 kJ/mol, ΔE = +133 ± 2 kJ/mol
From COC#CSCCN
→ C=CN.COC=C=S: barrier 161 ± 2 kJ/mol, ΔE = +27 ± 2 kJ/mol
→ COC1[C]SCCN1: barrier 227 ± 9 kJ/mol, ΔE = +28 ± 2 kJ/mol
From O=C(Cl)C1=NS1.O=NP1C=C1
→ O=NP1C2C1[S+]1/C(=C(\[O-])Cl)N21: barrier 56 ± 9 kJ/mol, ΔE = +9 ± 9 kJ/mol
From C=CCOC(C)(C)CN
→ CC1(C)CNCCCO1: barrier 238 ± 3 kJ/mol, ΔE = -55 ± 3 kJ/mol
→ CC(C)(CN)OC1CC1: barrier 307 ± 3 kJ/mol, ΔE = +22 ± 3 kJ/mol
→ C=CCC.CC(=O)CN: barrier 404 ± 3 kJ/mol, ΔE = 0 ± 3 kJ/mol
→ C=CCOC(C)C.C=N: barrier 447 ± 3 kJ/mol, ΔE = +99 ± 3 kJ/mol
From C[C@@H](N)O[C@@](C)(O)N(C)O
→ CC(=O)N(C)O.CC(N)O: barrier 191 ± 3 kJ/mol, ΔE = +7 ± 3 kJ/mol
From OC/N=C(\Br)NP
→ Br.OCN=C=NP: barrier 114 ± 2 kJ/mol, ΔE = +88 ± 2 kJ/mol
From O=C=C(F)O[C@]12C[C@H]1C2
→ C=CC(=C)OC(F)=C=O: barrier 152 ± 3 kJ/mol, ΔE = -140 ± 3 kJ/mol
→ O=C(F)C(=O)CC1=CC1: barrier 179 ± 3 kJ/mol, ΔE = -206 ± 3 kJ/mol
→ C1=C2CC12.O=CC(=O)F: barrier 230 ± 3 kJ/mol, ΔE = +24 ± 3 kJ/mol